Lowest calculated barriers found (electronic energies, gas phase; relative to the pair in contact; products in contact; ±0.6 kcal/mol)

product, barrier, reaction energy (kcal/mol)

From C[O-].NCC1CS1
COC(CN)C[S-]	10	-25
CO.NC[C-]1CS1	11	11
COCC([S-])CN	13	-25
CO.NCC1[CH-]S1	17	15
From C[O-].N#CCC1CS1
CO.N#CC[C-]1CS1	1	-2
CO.N#CCC1[CH-]S1	3	0
From C1CC1C1CS1.C[O-]
COCC([S-])C1CC1	2	-34
COC(C[S-])C1CC1	4	-32
CO.[CH-]1SC1C1CC1	5	4
CO.[S-]CC=C1CC1	5	-12
C=CC1CC1.CO[S-]	14	1
COC[C@H]1C[C@@H]1C[S-]	36	-32